Calculated reactions, lowest barriers found (gas phase, electronic energies; products apart; closed-shell steps only; from a machine-learned potential)

Reactant: CCC(Cl)C(C)(C)C
Product: C/C=C/C(C)(C)C.Cl
Reaction energy: +18.5 ± 0.6 kcal/mol
Barrier: 52.1 ± 0.6 kcal/mol

Reactant: CCC(Cl)C(C)(C)C
Product: C/C=C\C(C)(C)C.Cl
Reaction energy: +22.6 ± 0.6 kcal/mol
Barrier: 55.5 ± 0.6 kcal/mol

Reactant: CCC(Cl)C(C)(C)C
Product: CC(CCl)C(C)(C)C
Reaction energy: +3.0 ± 0.6 kcal/mol
Barrier: 72.2 ± 0.6 kcal/mol

Reactant: CCC(Cl)C(C)(C)C
Product: C=CC(C)(C)C.CCl
Reaction energy: +26.9 ± 0.6 kcal/mol
Barrier: 104.5 ± 0.6 kcal/mol

Reactant: CCC(Cl)C(C)(C)C
Product: C=C.CC(C)(C)CCl
Reaction energy: +26.4 ± 0.6 kcal/mol
Barrier: 114.8 ± 0.6 kcal/mol

Reactant: FC(F)(F)[C@@H](Cl)CC[C@H]1CO1
Product: CC(=O)CCC(Cl)C(F)(F)F
Reaction energy: -30.1 ± 0.8 kcal/mol
Barrier: 63.0 ± 2.2 kcal/mol

Reactant: FC(F)(F)[C@@H](Cl)CC[C@H]1CO1
Product: O=CCCCC(Cl)C(F)(F)F
Reaction energy: -20.7 ± 0.8 kcal/mol
Barrier: 63.1 ± 2.2 kcal/mol

Reactant: FC(F)(F)[C@@H](Cl)CC[C@H]1CO1
Product: F.FC(F)=C(Cl)CCC1CO1
Reaction energy: +32.3 ± 0.8 kcal/mol
Barrier: 78.2 ± 0.8 kcal/mol

Reactant: [SiH3]CCCCl
Product: C=CC[SiH3].Cl
Reaction energy: +18.0 ± 0.3 kcal/mol
Barrier: 60.4 ± 0.3 kcal/mol

Reactant: [SiH3]CCCCl
Product: Cl.[SiH3]C1CC1
Reaction energy: +23.9 ± 0.4 kcal/mol
Barrier: 71.9 ± 0.4 kcal/mol

Reactant: [SiH3]CCCCl
Product: C1CC1.[SiH3]Cl
Reaction energy: +2.1 ± 0.4 kcal/mol
Barrier: 74.3 ± 0.4 kcal/mol

Reactant: [SiH3]CCCCl
Product: CCC[SiH2]Cl
Reaction energy: -38.4 ± 0.3 kcal/mol
Barrier: 77.3 ± 0.4 kcal/mol

Reactant: [SiH3]CCCCl
Product: C1C[SiH2]C1.Cl
Reaction energy: +13.4 ± 0.3 kcal/mol
Barrier: 78.2 ± 0.3 kcal/mol

Reactant: [SiH3]CCCCl
Product: ClC1CC[SiH2]1.[H][H]
Reaction energy: +31.9 ± 0.3 kcal/mol
Barrier: 84.6 ± 0.3 kcal/mol

Reactant: [SiH3]CCCCl
Product: C=C[SiH3].CCl
Reaction energy: +25.7 ± 0.4 kcal/mol
Barrier: 91.4 ± 2.0 kcal/mol

Reactant: [SiH3]CCCCl
Product: [H][H].[SiH2]=CCCCl
Reaction energy: +54.7 ± 0.3 kcal/mol
Barrier: 93.6 ± 0.3 kcal/mol

Reactant: [SiH3]CCCCl
Product: ClCC1C[SiH2]1.[H][H]
Reaction energy: +44.0 ± 0.4 kcal/mol
Barrier: 95.1 ± 0.4 kcal/mol

Reactant: [SiH3]CCCCl
Product: C=C.[SiH3]CCl
Reaction energy: +28.0 ± 0.4 kcal/mol
Barrier: 103.9 ± 2.0 kcal/mol

Reactant: [SiH3]CCCCl
Product: C=CCl.C[SiH3]
Reaction energy: +22.7 ± 0.4 kcal/mol
Barrier: 114.9 ± 0.4 kcal/mol

Reactant: NC(Cl)CCOC(F)(F)F
Product: Cl.N=CCCOC(F)(F)F
Reaction energy: +19.4 ± 0.7 kcal/mol
Barrier: 27.9 ± 0.7 kcal/mol

Reactant: NC(Cl)CCOC(F)(F)F
Product: Cl.N/C=C\COC(F)(F)F
Reaction energy: +19.9 ± 0.7 kcal/mol
Barrier: 32.0 ± 0.7 kcal/mol

Reactant: NC(Cl)CCOC(F)(F)F
Product: Cl.N/C=C/COC(F)(F)F
Reaction energy: +19.9 ± 0.7 kcal/mol
Barrier: 33.1 ± 0.7 kcal/mol